Loss of hydrogen chloride, calculated (electronic energies, gas phase; products apart; closed-shell steps only; ±0.6 kcal/mol)

(reaction energy, barrier; kcal/mol)
C[C@H]1PON(C)[C@@]1(O)Cl>>CC1PON(C)C1=O.Cl  -5  9
ClC1CCNO1>>C1=CONC1.Cl  22  46
C=C1[C@H](CC)[C@]1(Cl)OC>>C=C1C(CC)=C1OC.Cl  28  52
CC(Cl)CC(=N)O>>C=CCC(=N)O.Cl  21  62
NC/C=C(/O)CCCl>>C=C/C(O)=C\CN.Cl  17  62
COC(=O)CC(O)P(C)Cl>>C=PC(O)CC(=O)OC.Cl  46  69